Calculated reaction energies (electronic energies, gas phase; reactants and products apart; closed-shell steps only; ±0.6 kcal/mol)

C#CC[C@]1(Br)C[C@@H]1SCS
1. C#CC[C@]1(Br)C[C@@H]1S.C=S; reaction energy +26 kcal/mol

* * *

C#C[C@]12O[C@H]1P2.N/C=C(\N)CCl
1. N=C(CCl)[C@@H](N)/C=C/[C@]12O[C@H]1P2; reaction energy -38 kcal/mol
2. C=C([C@]12O[C@H]1P2)[C@@](N)(C=N)CCl; reaction energy -34 kcal/mol

* * *

N=C1OP(Br)[C@H]2CC[C@@H]12
1. N#C[C@@H]1CC[C@@H]1P(O)Br; reaction energy +1 kcal/mol
2. N=C1OP2CC[C@@H]1[C@H]2Br; reaction energy +1 kcal/mol
3. N#COP(Br)C1CCC1; reaction energy +24 kcal/mol

* * *

O=C=CC1NO1.SC1OCNS1
1. O/C(=C/[C@H]1NO1)N1CO[C@@H](S)S1; reaction energy -7 kcal/mol

* * *

CN1[C@H](ON)OC[C@H]1O
1. CNC(ON)OCC=O; reaction energy +11 kcal/mol
2. CN(C=O)C(O)CON; reaction energy -7 kcal/mol
3. C[NH+]1C(O)[CH-]OC1ON; reaction energy +67 kcal/mol
4. CON.OC1COC=N1; reaction energy +16 kcal/mol

* * *

CC(C)[C@H]1[C@@H]2[SiH2][C@@]21P
1. CC(C)/C=C/C(=[SiH2])P; reaction energy -3 kcal/mol
2. CC(C)C1C[SiH2]C1=P; reaction energy -21 kcal/mol
3. CC(C)[C@H]1C(=[SiH2])[C@@H]1P; reaction energy +14 kcal/mol